Computed reactions, easiest found (gas phase, no zero-point energy; reactants and products apart; closed-shell steps only)

C=C(S)C(C)F.P/C=C\CC=S
  C[C@H](F)C(=S)C[C@@H](CP)CC=S   reaction energy -25.8 ± 0.8 kcal/mol   activation energy 21.7 ± 0.8 kcal/mol
  C[C@H](F)C(=S)C[C@H](P)CCC=S   reaction energy -25.1 ± 0.8 kcal/mol   activation energy 27.1 ± 0.8 kcal/mol
  C[C@H](F)[C@@H](S)C[C@@H](C=P)CC=S   reaction energy -22.1 ± 0.8 kcal/mol   activation energy 27.2 ± 0.9 kcal/mol
C/C(CO)=C(\F)CN
  C=C(C)/C(F)=C\N.O   reaction energy 9.4 ± 0.6 kcal/mol   activation energy 69.4 ± 0.6 kcal/mol
  C=C(C)/C(F)=C/N.O   reaction energy 4.1 ± 0.6 kcal/mol   activation energy 76.4 ± 0.6 kcal/mol
CO[C@]1(Br)OC[C@H](O)O1
  COC(=O)OC(O)CBr   reaction energy -22.9 ± 0.6 kcal/mol   activation energy 48.7 ± 0.7 kcal/mol
  CBr.O=C1OCC(O)O1   reaction energy -14.0 ± 0.6 kcal/mol   activation energy 49.1 ± 0.7 kcal/mol
  COC(O)COC(=O)Br   reaction energy -5.5 ± 0.6 kcal/mol   activation energy 70.9 ± 0.6 kcal/mol
C#COC#CO.CN1CCSC1
  C#COC=C=O.CN1CCSC1   reaction energy -34.4 ± 0.8 kcal/mol   activation energy -1.9 ± 0.8 kcal/mol
C[C@H]1C[C@](C)(F)BNS1
  C=C1BNSC(C)C1.F   reaction energy 10.4 ± 0.6 kcal/mol   activation energy 46.9 ± 0.6 kcal/mol
  CC1=CC(C)SNB1.F   reaction energy 10.3 ± 0.7 kcal/mol   activation energy 54.9 ± 0.6 kcal/mol
  C/C=C/C(C)(F)BNS   reaction energy 18.4 ± 0.6 kcal/mol   activation energy 70.1 ± 0.8 kcal/mol
CCC(C=C=S)OC
  CC/C=C/C(=S)OC   reaction energy -19.6 ± 0.6 kcal/mol   activation energy 42.5 ± 0.6 kcal/mol
  C#CS.C/C=C\OC   reaction energy 40.2 ± 0.6 kcal/mol   activation energy 52.9 ± 0.6 kcal/mol
  CCC1C=C(S)CO1   reaction energy -19.4 ± 0.6 kcal/mol   activation energy 53.1 ± 0.6 kcal/mol
  C=O.CC/C=C\C=S   reaction energy 7.8 ± 0.6 kcal/mol   activation energy 56.2 ± 2.1 kcal/mol
  CCC=C=C=S.CO   reaction energy 26.6 ± 0.6 kcal/mol   activation energy 58.5 ± 0.6 kcal/mol
  COC1C=C(S)CC1   reaction energy -17.1 ± 0.6 kcal/mol   activation energy 58.7 ± 0.6 kcal/mol
COC(C)(Cl)N(C)O
  CC(=O)Cl.CN(C)O   reaction energy -1.0 ± 0.6 kcal/mol   activation energy 60.0 ± 0.6 kcal/mol
  C=NC(C)(Cl)OC.O   reaction energy -23.1 ± 0.6 kcal/mol   activation energy 65.1 ± 0.6 kcal/mol
  CC(=O)N(C)O.CCl   reaction energy -8.7 ± 0.6 kcal/mol   activation energy 71.7 ± 0.6 kcal/mol
  CCl.CO/C(C)=N/O   reaction energy 4.2 ± 0.6 kcal/mol   activation energy 72.2 ± 0.6 kcal/mol
  C=C(Cl)N(C)O.CO   reaction energy 24.9 ± 0.6 kcal/mol   activation energy 77.2 ± 0.6 kcal/mol
F[B-](F)(F)[S+]1CC1
  FCCSB(F)F   reaction energy 15.1 ± 0.5 kcal/mol   activation energy 49.3 ± 0.6 kcal/mol
  C=CS.FB(F)F   reaction energy 9.3 ± 0.5 kcal/mol   activation energy 59.8 ± 2.1 kcal/mol
C=NCC1=CC1=S
  C1=C2SCN3CC123   reaction energy 33.5 ± 0.5 kcal/mol   activation energy 38.9 ± 0.5 kcal/mol
  C#N.C=C1CC1=S   reaction energy 8.2 ± 0.5 kcal/mol   activation energy 48.2 ± 0.6 kcal/mol
  C=NCSC1=C=C1   reaction energy 30.3 ± 0.5 kcal/mol   activation energy 48.7 ± 0.5 kcal/mol
  C=N/C=C\C=C=S   reaction energy -24.0 ± 0.5 kcal/mol   activation energy 54.8 ± 0.6 kcal/mol
  C=N/C=C1C=C/1S   reaction energy 9.8 ± 0.5 kcal/mol   activation energy 57.2 ± 0.5 kcal/mol
  C=[N+]1CC2=C([S-])C21   reaction energy 57.1 ± 0.5 kcal/mol   activation energy 57.6 ± 0.5 kcal/mol
  SC1=CC12C=NC2   reaction energy 13.9 ± 0.5 kcal/mol   activation energy 68.2 ± 0.5 kcal/mol
CC(/C=C(/N)O)NCN
  C=NC(C)/C=C(/N)O.N   reaction energy 11.4 ± 0.6 kcal/mol   activation energy 53.7 ± 0.6 kcal/mol
  C/C=C/C(=N)O.NCN   reaction energy 7.7 ± 0.6 kcal/mol   activation energy 61.4 ± 0.6 kcal/mol
  CC(CC(=N)O)NCN   reaction energy -7.7 ± 0.6 kcal/mol   activation energy 65.1 ± 0.6 kcal/mol
  CC(/[C-]=C(/N)O)[NH2+]CN   reaction energy 64.3 ± 0.6 kcal/mol   activation energy 68.9 ± 0.6 kcal/mol
  C=C/C=C(/N)O.NCN   reaction energy 19.1 ± 0.6 kcal/mol   activation energy 75.5 ± 0.6 kcal/mol
C#CC1CO1.[CH2-][S+](C)C
  [CH-]=C(C[S+](C)C)C1CO1   reaction energy -5.3 ± 0.6 kcal/mol   activation energy 25.2 ± 0.6 kcal/mol
C=COC(N)=S.CC/C=C/C1=COO1
  C/C=C/C(CCOC(N)=S)C1=COO1   reaction energy -22.1 ± 1.0 kcal/mol   activation energy 36.6 ± 1.0 kcal/mol